Lowest calculated barriers found (gas phase, no zero-point energy; reactants and products apart; machine-learned potential)

NC12CN(CS1)O2

| product | barrier (kJ/mol) | reaction energy (kJ/mol) |
|---|---|---|
| C=[N+]([O-])CC(N)=S | 87 ± 2 | -66 ± 2 |
| NC(=O)C/N=C\S | 136 ± 9 | -262 ± 2 |
| N=C1CN(CS)O1 | 198 ± 2 | 1 ± 2 |

---

NOC1CNCS/C1=C\S

| product | barrier (kJ/mol) | reaction energy (kJ/mol) |
|---|---|---|
| C=NCC(ON)/C(S)=C/S | 164 ± 3 | 78 ± 3 |
| C=NCC(ON)C(=S)CS | 186 ± 3 | 79 ± 3 |
| CNCC(ON)C(=S)C=S | 234 ± 3 | 98 ± 3 |

---

CC(C)=C1BC1.Cl[C@@H]1CN[C@H]1Cl

| product | barrier (kJ/mol) | reaction energy (kJ/mol) |
|---|---|---|
| C=C=C(C)C.Cl[C@@H]1BCN[C@H]1Cl | 164 ± 4 | -123 ± 4 |